Lowest calculated barriers found (gas phase, no zero-point energy; relative to the pair in contact; products in contact; from a machine-learned potential)

reaction, barrier, reaction energy (kcal/mol)
C=C[O-].COC(=O)CCCO -> C=CO.CO/C([O-])=C/CCO | 5.9 ± 0.4 | +1.7 ± 0.5
C=C[O-].COC(=O)CCCO -> C=COCCCC(=O)OC.[OH-] | 39.5 ± 0.4 | +20.2 ± 0.4
C=C[O-].COC(=O)CCCO -> C=COC/C=C(\[O-])OC.CO | 80.8 ± 0.5 | +12.9 ± 0.5
C=C[O-].COC(=O)CC(F)F -> C=CO.CO/C([O-])=C\C(F)F | 7.2 ± 0.8 | +2.6 ± 0.8
C=C[O-].COC(=O)CC(F)F -> C=CO/C([O-])=C/C(F)F.CO | 31.1 ± 0.8 | +10.2 ± 0.8
C=C[O-].COC(=O)CC(F)F -> C=COC.O=C([O-])CC(F)F | 57.7 ± 0.8 | -14.1 ± 0.8
CC(=O)OCc1cccs1.[Cl-] -> C=C=O.OCc1cccs1.[Cl-] | 40.5 ± 0.8 | +24.0 ± 0.8
CC(=O)OCc1cccs1.[Cl-] -> CC(=O)OC/C(Cl)=C\C=C/[S-] | 58.3 ± 0.8 | +30.5 ± 0.8
CC(=O)OCc1cccs1.[Cl-] -> CC(=O)OC=C=C/C=C\[S-].Cl | 61.1 ± 0.8 | +60.0 ± 0.8
CC(=O)OCc1cccs1.[Cl-] -> CC(=O)OC/C([S-])=C/C=C\Cl | 64.1 ± 0.8 | +28.1 ± 0.8
CC(=O)OCc1cccs1.[Cl-] -> CC(=O)OCC#C/C=C\[S-].Cl | 64.2 ± 0.8 | +55.8 ± 0.8
CC(=O)OCc1cccs1.[Cl-] -> C#C/C=C(\[S-])COC(C)=O.Cl | 65.8 ± 0.8 | +54.6 ± 0.8
CC(=O)[O-].COC(=O)CS(C)(=O)=O -> CC(=O)O.COC(=O)C=S(C)(=O)[O-] | 10.7 ± 0.9 | +5.2 ± 0.9
CC(=O)[O-].COC(=O)CS(C)(=O)=O -> COC(=O)S(C)(=O)([O-])COC(C)=O | 75.6 ± 0.9 | +65.0 ± 0.9
CC(=O)OCC1CO1.[BH4-] -> B.CC(=O)OCCC[O-] | 22.9 ± 0.6 | +6.3 ± 0.6
CC(=O)OCC1CO1.[BH4-] -> OCC1CO1.[BH3-]C(C)=O | 41.8 ± 0.6 | -8.1 ± 0.6
COC(=O)COC(F)(F)F.[C-]#N -> COC([O-])(C#N)COC(F)(F)F | 7.9 ± 0.8 | +1.2 ± 0.8
COC(=O)COC(F)(F)F.[C-]#N -> COC(=O)CC#N.[O-]C(F)(F)F | 12.5 ± 0.8 | -40.6 ± 0.8
COC(=O)COC(F)(F)F.[C-]#N -> C#N.CO/C([O-])=C/OC(F)(F)F | 12.8 ± 0.9 | +9.8 ± 0.8
COC(=O)COC(F)(F)F.[C-]#N -> CC#N.O=C([O-])COC(F)(F)F | 17.3 ± 0.9 | -34.9 ± 0.8
COC(=O)COC(F)(F)F.[C-]#N -> O=C([O-])COC(F)(F)F.[C-]#[N+]C | 66.0 ± 0.9 | -10.8 ± 0.8
COC(=O)CCO.[CH2-]C#N -> CC#N.CO/C([O-])=C/CO | 13.1 ± 0.7 | -5.8 ± 0.7
COC(=O)CCO.[CH2-]C#N -> C=C=N.CO/C([O-])=C\CO | 27.6 ± 0.7 | +25.3 ± 0.7
COC(=O)CCO.[CH2-]C#N -> CC#N.[CH2-]OC(=O)CCO | 33.6 ± 0.7 | +28.5 ± 0.7
COC(=O)CCO.[CH2-]C#N -> CC#N.COC(=O)C[CH-]O | 37.7 ± 0.7 | +35.2 ± 0.7
COC(=O)CCO.[CH2-]C#N -> CO[C-]=O.N#CCCCO | 61.4 ± 0.7 | +22.7 ± 0.7
CCCOC(C)=O.[CH2-]C#N -> CCCOC(C)([O-])CC#N | 5.8 ± 0.7 | -8.4 ± 0.7
CCCOC(C)=O.[CH2-]C#N -> C=C([O-])OCCC.CC#N | 11.1 ± 0.7 | -5.6 ± 0.7
CCCOC(C)=O.[CH2-]C#N -> C=CC.CC#N.CC(=O)[O-] | 27.2 ± 0.7 | -21.7 ± 0.7
CCCOC(C)=O.[CH2-]C#N -> CC(=O)[O-].CCCCC#N | 47.8 ± 0.7 | -42.9 ± 0.7
CCCOC(C)=O.[CH2-]C#N -> C#C[N-]C(C)(O)OCCC | 48.0 ± 0.7 | +28.5 ± 0.7